Calculated relative energies of isomers, kcal/mol (gas phase, electronic energies; best shapes found; ±0.6 kcal/mol)

COC(=O)c1nccc(N)n1  0.0
COC(=O)c1nccc(=N)[nH]1  8.6
COC(=O)C1=NC(=N)CC=N1  31.1

CO[C@@H]1CC(Cl)=C[C@H]1C  0.0
C=C(Cl)C/C(C)=C\OC  15.4
CO/C=C(/C)[C@@H]1C[C@@H]1Cl  25.6

O=C(CCl)N1CSC1  0.0
O/C(=C/Cl)N1CSC1  23.9
C=[N+](C[S-])C(=O)CCl  29.0
[O-]/C(=C\Cl)[NH+]1CSC1  40.4

Cc1cncnc1CO  0.0
COCc1ccncn1  14.2
C1=NCC=C2COCN12  28.7
C1=NCN=C2COCC12  29.4